Isomers, calculated energies in eV (gas phase, electronic energies; best shapes found; machine-learned potential, ±0.02 eV)

CC[C@]1(F)O[C@@H](C)C1=O  0.00
CC/C(F)=C(\C=O)OC  0.66
CCC1(F)OC=C1OC  1.47

---

CSC(C)N=[N+]=[N-]  0.00
C/C=N/N=N\SC  0.53
CC1N=NN=S1C  1.06